Calculated barriers (gas phase, no zero-point energy; relative to separate molecules; ±0.7 kcal/mol)

Start: N#CC/C=C/CCl.O=CO
→ N#CCCC(CCl)OC=O: Ea = 36 kcal/mol
→ N#C/C=C/CCCl.O=CO: Ea = 38 kcal/mol
→ N#CCC(CCCl)OC=O: Ea = 39 kcal/mol
→ N#C/C=C/C(CCl)C(O)O: Ea = 41 kcal/mol
→ N#CCC(/C=C/Cl)C(O)O: Ea = 42 kcal/mol